Calculated reactions, lowest barriers found (electronic energies, gas phase; products apart; closed-shell steps only)

C=C1P[C@H]1[C@H](C)F

| product | barrier (kJ/mol) | reaction energy (kJ/mol) | kind |
|---|---|---|---|
| C=C(/C=C\C)PF | 197 ± 2 | -106 ± 2 |  |
| C=C(P)/C=C(/C)F | 245 ± 9 | -31 ± 2 |  |
| C=CC1PC1=C.F | 266 ± 2 | 66 ± 2 | loss of hydrogen fluoride |
| C=C1P/C1=C\C.F | 275 ± 2 | 84 ± 2 | loss of hydrogen fluoride |
| C#C[C@@H](P)[C@H](C)F | 288 ± 9 | 40 ± 2 |  |

COC1=C(O)SCCO1

| product | barrier (kJ/mol) | reaction energy (kJ/mol) | kind |
|---|---|---|---|
| C=C.COC(=O)C(O)=S | 128 ± 3 | -20 ± 3 | retro-[4+2] cycloaddition |
| CC1(O)SCCOC1=O | 175 ± 9 | -145 ± 3 | [1,3] shift of a group |
| CC1(O)OCCSC1=O | 271 ± 3 | -133 ± 3 |  |

C/C=C(\N)N[SiH2]CC

| product | barrier (kJ/mol) | reaction energy (kJ/mol) | kind |
|---|---|---|---|
| C/C=C(\[NH3+])[N-][SiH2]CC | 213 ± 2 | 171 ± 2 | [1,3] hydrogen shift |
| CC[SiH2]/N=C(\N)CC | 230 ± 2 | -30 ± 2 | [1,3] hydrogen shift |
| CC[SiH2]NC(=N)CC | 248 ± 2 | -45 ± 2 | [1,3] hydrogen shift |
| C=CC(=N)N[SiH2]CC.[H][H] | 269 ± 2 | 108 ± 2 | loss of hydrogen |

C=C(C)[C@H](CO)[C@]1(F)N[C@H]1C

| product | barrier (kJ/mol) | reaction energy (kJ/mol) | kind |
|---|---|---|---|
| C=O.CC(C)=C[C@]1(F)N[C@H]1C | 189 ± 3 | 74 ± 3 | loss of formaldehyde |
| C=C(C)[C@H](CO)C1=N[C@H]1C.F | 190 ± 3 | 82 ± 3 | loss of hydrogen fluoride |
| C=C(C)C(=C)[C@]1(F)N[C@H]1C.O | 278 ± 3 | 31 ± 3 | loss of water |
| C[C@@H]1N[C@@]1(F)[C@H]1COC1(C)C | 281 ± 3 | 14 ± 3 |  |
| C=C(C)C[C@]1(F)N[C@H]1C.C=O | 380 ± 3 | 76 ± 3 | loss of formaldehyde |
| C=C(C)CCO.CC1N=C1F | 450 ± 3 | 144 ± 3 |  |

NC1=NC(=O)CCC1

| product | barrier (kJ/mol) | reaction energy (kJ/mol) | kind |
|---|---|---|---|
| N=C1CCCC(=O)N1 | 168 ± 2 | -26 ± 2 | [1,3] hydrogen shift |
| C=C.C=C(N)N=C=O | 276 ± 3 | 189 ± 2 | retro-[4+2] cycloaddition |
| NC1=NC(O)=CCC1 | 278 ± 2 | 53 ± 2 | [1,3] hydrogen shift |
| NC1=CCCC(O)=N1 | 332 ± 2 | 53 ± 2 | [1,5] hydrogen shift |
| NC1=CCCC(=O)N1 | 356 ± 2 | 11 ± 2 |  |
| N=C(N)CCC=C=O | 373 ± 2 | 127 ± 2 |  |
| CCCC(=O)N=C=N | 401 ± 2 | 89 ± 2 |  |
| CC/C=C(/N)N=C=O | 404 ± 2 | 76 ± 2 |  |

C=C(C)C/C(=N/SC)OC

| product | barrier (kJ/mol) | reaction energy (kJ/mol) | kind |
|---|---|---|---|
| C=C(C)/C=C(\NSC)OC | 258 ± 3 | 36 ± 3 | [1,3] hydrogen shift |
| C=C(NSC)OC.C=C=C | 307 ± 3 | 195 ± 3 |  |
| C=C(C)C=C=NSC.CO | 337 ± 3 | 129 ± 3 | loss of methanol |
| CS/N=C1/CC(C)(C)CO1 | 364 ± 3 | -100 ± 3 |  |
| C=C(C)C/C=N/SC.C=O | 366 ± 3 | 85 ± 3 | loss of formaldehyde |

N[C@]12N[C@@]1(Cl)C2=S

| product | barrier (kJ/mol) | reaction energy (kJ/mol) | kind |
|---|---|---|---|
| N=C1NC(Cl)=C1S | 44 ± 2 | -63 ± 2 |  |

CC(N)/N=C\F

| product | barrier (kJ/mol) | reaction energy (kJ/mol) | kind |
|---|---|---|---|
| F.[C-]#[N+]C(C)N | 192 ± 2 | 66 ± 2 | loss of hydrogen fluoride |